Easiest reactions found, calculated (electronic energies, gas phase; reactants and products apart; closed-shell steps only; machine-learned potential)

reaction, reaction energy, barrier (kJ/mol)
C=P.O=C(O)C/C=C/CCl>>CPOC(=O)C/C=C/CCl  -139 ± 3  62 ± 3
C=P.O=C(O)C/C=C/CCl>>CPC(/C=C\Cl)CC(=O)O  -122 ± 3  77 ± 3
C=P.O=C(O)C/C=C/CCl>>O=C(O)/C=C/C(CP)CCl  -110 ± 3  86 ± 3
C=P.O=C(O)C/C=C/CCl>>CPC(/C=C/Cl)CC(=O)O  -122 ± 3  89 ± 3
C=P.O=C(O)C/C=C/CCl>>C=PC(CCCl)CC(=O)O  -114 ± 3  112 ± 3
C=P.O=C(O)C/C=C/CCl>>O=C(C/C=C/CCl)OCP  -52 ± 3  122 ± 3
C=P.O=C(O)C/C=C/CCl>>C=PC(CCl)CCC(=O)O  -114 ± 3  137 ± 3
C=P.O=C(O)C/C=C/CCl>>O/C(=C/C=C/CCl)OCP  43 ± 3  163 ± 3
C=C[C@@H](OC)[C@H](C)OC(C)C>>C=CC(C=C)OC.CC(C)O  80 ± 2  300 ± 2
C=C[C@@H](OC)[C@H](C)OC(C)C>>C=C/C=C(/C)OC(C)C.CO  39 ± 2  314 ± 2
C=C[C@@H](OC)[C@H](C)OC(C)C>>C=C[C@@H](O)[C@H](CC)OC(C)C  -49 ± 2  458 ± 9
CS(=O)/C=C\CCl>>C[S+](O)/C=C\[CH-]Cl  83 ± 2  163 ± 2
CS(=O)/C=C\CCl>>C[S+](O)/[C-]=C\CCl  148 ± 2  200 ± 2
CS(=O)/C=C\CCl>>[CH2-][S+](O)/C=C\CCl  121 ± 2  215 ± 2
C=N[C@@]1(O)NC[C@]1(C)SN>>C=NC(=O)C(C)(CN)SN  -63 ± 3  160 ± 3
C=N[C@@]1(O)NC[C@]1(C)SN>>C=C(CN/C(O)=N/C)SN  -44 ± 3  209 ± 3
C=N[C@@]1(O)NC[C@]1(C)SN>>C/N=C(/O)C(C)(C=N)SN  -38 ± 3  241 ± 9